Calculated reactions (gas phase, no zero-point energy; relative to the pair in contact; machine-learned potential)

reaction, barrier (kcal/mol)
C=[N+]([O-])[O-].O=CC1CN1 >> O=[N+]([O-])C[C@@H]1CN[C@H]1[O-]  31.5 ± 0.7
C=[N+]([O-])[O-].O=CC1CN1 >> C[N+](=O)[O-].[O-]/C=C1\CN1  33.1 ± 0.6
C=[N+]([O-])[O-].O=CC1CN1 >> O=[N+]([O-])C[C@@H]1NC[C@H]1[O-]  44.6 ± 0.7
C=[N+]([O-])[O-].O=CC1CN1 >> C=[N+]([O-])O.N=C/C=C/[O-]  54.6 ± 2.1
C=[N+]([O-])[O-].O=CC1CN1 >> C=[N+]([O-])O[C@@H]1CN[C@@H]1[O-]  56.1 ± 2.2
C=[N+]([O-])[O-].CC(=O)C(C)C >> CC(C)C(C)([O-])C[N+](=O)[O-]  12.9 ± 0.7
C=[N+]([O-])[O-].CC(=O)C(C)C >> CC(C)=C(C)[O-].C[N+](=O)[O-]  24.1 ± 0.7
C=[N+]([O-])[O-].CC(=O)C(C)C >> CC(C)C(C)([O-])OCN=O  33.4 ± 0.7
C=[N+]([O-])[O-].CC(=O)C(C)C >> C=[N+]=O.CC(=O)[O-].C[CH-]C  57.2 ± 0.8